Retro-[4+2] cycloaddition, calculated (electronic energies, gas phase; products apart; closed-shell steps only; ±0.02 eV)

reaction energy, barrier in eV
COC1=C=CCSC1Br>>C#C/C(=C\Br)OC.C=S  1.33  1.88
O=C1N=C=C(F)ON1>>N=O.O=C=NC#CF  1.03  1.85
F[C@]12C=N[C@H](CO1)O2>>C=O.Fc1cnco1  0.53  1.37
CC1(C=O)CC=COO1>>C=CC=O.CC(=O)C=O  -1.66  0.47
SC1=C=COCC1>>C#CC(=C)S.C=O  0.49  1.74
CC1=C[C@H]2CO[C@@H]1O2>>C=O.Cc1ccoc1  0.14  1.05